Lowest calculated barriers found (gas phase, no zero-point energy; products apart; closed-shell steps only; machine-learned potential)

**NC12CN=C1C(=S)N2**
- N=C1CN=C1C(N)=S: activation energy 11.3 ± 0.6 kcal/mol   ΔE = -52.6 ± 0.6 kcal/mol
- C=NC1=C(N)NC1=S: activation energy 22.7 ± 0.6 kcal/mol   ΔE = -39.7 ± 0.6 kcal/mol  (ring opening)
- NC12CN=C1C(S)=N2: activation energy 47.8 ± 0.6 kcal/mol   ΔE = +10.3 ± 0.7 kcal/mol  ([1,3] hydrogen shift)


**C#CC(Br)CC**
- CCC=C=CBr: activation energy 50.3 ± 2.0 kcal/mol   ΔE = -0.5 ± 0.4 kcal/mol  ([1,3] shift of a group)
- Br.C#C/C=C\C: activation energy 52.2 ± 0.4 kcal/mol   ΔE = +15.3 ± 0.5 kcal/mol  (loss of hydrogen bromide)
- Br.C#C/C=C/C: activation energy 52.4 ± 0.4 kcal/mol   ΔE = +15.8 ± 0.5 kcal/mol  (loss of hydrogen bromide)
- C=C.C=C=CBr: activation energy 60.6 ± 0.4 kcal/mol   ΔE = +28.1 ± 0.4 kcal/mol  (loss of ethylene)
- CCC1C=C1Br: activation energy 63.1 ± 2.1 kcal/mol   ΔE = +20.3 ± 0.4 kcal/mol
- C#CC(C)CBr: activation energy 73.6 ± 0.5 kcal/mol   ΔE = -1.8 ± 0.4 kcal/mol
- C1C[C-]2[Br+]C2C1: activation energy 74.9 ± 0.4 kcal/mol   ΔE = +35.0 ± 0.4 kcal/mol


**CCC(CC)(CN)CCON**
- C=N.CCC(CC)CCON: activation energy 102.8 ± 0.8 kcal/mol   ΔE = +20.7 ± 0.8 kcal/mol
- CCC(N)(CC)CCCON: activation energy 112.3 ± 0.8 kcal/mol   ΔE = -2.3 ± 0.8 kcal/mol